Isomers by computed energy, kcal/mol (electronic energies, gas phase; best shapes found; machine-learned potential, ±0.3 kcal/mol)

isomer,energy
C=C1CC1C=N,0.0
C1N[C@@H]2[C@@H]3[C@H]1[C@H]23,4.1
C=NCC1C=C1,25.6
C1=C2CNCC12,26.5

---

isomer,energy
C[C@]1(O)CC=C[C@H]1O,0.0
CC(=O)CC/C=C/O,3.7
C=CCC(O)C(C)=O,4.2
C/C=C\C(O)C(C)=O,4.4
C=CCC(C)(O)C=O,8.4
C[C@]1(O)CC[C@H]2O[C@H]21,12.5